Partners for N#CCC(=O)Cl: lowest calculated barriers found (gas phase, electronic energies; reactants and products apart; ±0.03 eV)

vinyl alcohol: N#CCC(O)(Cl)CC=O, barrier 0.66 eV, ΔE -0.97 eV
methanethiol: CSC(=O)CC#N.Cl, barrier 0.82 eV, ΔE -0.43 eV
phosphine: N#CCC(=O)[PH3]Cl, barrier 0.92 eV, ΔE 0.39 eV
phosphaethene: CPN=C=CC(=O)Cl, barrier 0.93 eV, ΔE -0.86 eV
pyrrole: N#CC[C@@]1(Cl)O[C@H]2C=C[C@@H]1N2, barrier 1.02 eV, ΔE 0.58 eV
phenol: N#CC[C@@](O)(Cl)[C@@H]1C=CC=CC1=O, barrier 1.12 eV, ΔE 0.11 eV
isoprene: CC1=CCC(Cl)(CC#N)OC1, barrier 1.17 eV, ΔE -1.06 eV
hydrogen fluoride: Cl.N#CCC(=O)F, barrier 1.35 eV, ΔE -0.13 eV
trimethylamine: CN(C)CCl.N#CCC=O, barrier 1.45 eV, ΔE 0.11 eV
hydrogen chloride: N#CCC(O)(Cl)Cl, barrier 1.60 eV, ΔE -0.06 eV